Calculated reactions, lowest barriers found (electronic energies, gas phase; products apart; from a machine-learned potential)

N=C(O)CC1CO1

| product | barrier (kJ/mol) | reaction energy (kJ/mol) |
|---|---|---|
| NC(=O)CC1CO1 | 144 ± 2 | -54 ± 2 |
| N=C(O)/C=C/CO | 249 ± 2 | -49 ± 2 |
| N=C(O)CCC=O | 259 ± 9 | -95 ± 2 |
| CC(=O)CC(=N)O | 260 ± 9 | -120 ± 2 |
| N=C1CC(O)CO1 | 269 ± 2 | -78 ± 2 |
| CC1CO1.N=C=O | 355 ± 2 | 17 ± 2 |